Calculated barriers (electronic energies, gas phase; relative to separate molecules; closed-shell steps only)

COCOC[SH:1].O[CH:3]=[O:2]>>COCOC[S:1][CH:3](O)[OH:2]
broken S1-H4; formed S1-C3, H4-O2
Ea = 1.77 ± 0.03 eV

COCOC[SH:1].O=[CH:2][OH:3]>>COCOC[S:1][CH:2]=O.[OH2:3]
broken S1-H4, C2-O3; formed S1-C2, H4-O3
Ea = 1.87 ± 0.03 eV

C[O:1][CH2:2]OCS.O=C[OH:3]>>C[OH:1].O=C[O:3][CH2:2]OCS
broken O1-C2, O3-H4; formed O1-H4, C2-O3
Ea = 1.91 ± 0.03 eV

COCO[CH2:1]S.O=[CH:2][OH:3]>>COCO[CH:1](S)[CH:2]=O.[OH2:3]
broken C1-H4, C2-O3; formed C1-C2, H4-O3
Ea = 3.46 ± 0.03 eV

O[CH:3]=[O:2].SCOCO[CH3:1]>>O[CH:3]([CH2:1]OCOCS)[OH:2]
broken C1-H4; formed C1-C3, H4-O2
Ea = 3.56 ± 0.03 eV

CO[CH2:1]OCS.O=[CH:2][OH:3]>>CO[CH:1](OCS)[CH:2]=O.[OH2:3]
broken C1-H4, C2-O3; formed C1-C2, H4-O3
Ea = 3.90 ± 0.03 eV

---

CO[CH2:2][O:1]C.O[CH:4]=[O:3]>>CO[CH2:2][O:3][CH:4](O)[O:1]C
broken O1-C2; formed O1-C4, C2-O3
Ea = 2.73 ± 0.01 eV

COCO[CH3:1].O[CH:3]=[O:2]>>COCO[CH2:1][CH:3](O)[OH:2]
broken C1-H4; formed C1-C3, H4-O2
Ea = 3.49 ± 0.01 eV

CO[CH2:1]OC.O[CH:3]=[O:2]>>CO[CH:1](OC)[CH:3](O)[OH:2]
broken C1-H4; formed C1-C3, H4-O2
Ea = 3.69 ± 0.01 eV

CO[CH2:1]OC.O=[CH:2][OH:3]>>CO[CH:1](OC)[CH:2]=O.[OH2:3]
broken C1-H4, C2-O3; formed C1-C2, H4-O3
Ea = 3.84 ± 0.02 eV

COC[O:2][CH3:1].O=[CH:3][OH:4]>>COC[O:2][CH:3]=O.[CH3:1][OH:4]
broken C1-O2, C3-O4; formed C1-O4, O2-C3
Ea = 3.88 ± 0.01 eV

---

COC[O:2][CH2:1][CH2:3]Cl.[N+](#[CH:4])[O-:5]>>COC[O:2]/[CH:4]=N\[OH:5].Cl[CH:3]=[CH2:1]
broken C1-O2, C3-H6; formed O2-C4, H6-O5
Ea = 2.35 ± 0.04 eV

---

COCOC[C:1]#[N:2].[N+](#[CH:3])[O-:4]>>COCOC[c:1]1[n:2][cH:3]n[o:4]1
formed C1-O4, N2-C3
Ea = 0.73 ± 0.03 eV

C#[N+:2][O-:3].COC[O:1]CC#N>>C#[N:2].COC[O+:1](CC#N)[O-:3]
broken N2-O3; formed O1-O3
Ea = 2.92 ± 0.03 eV